Calculated reaction path (gas phase, no zero-point energy; ±0.6 kcal/mol)

CCC1=N[C@@H]2C[C@H]12 → CCC1=CCC=N1 (ring opening)

Start (Å)
C -1.67 -0.61 1.53
C -1.52 -0.28 0.05
C -0.21 0.34 -0.25
N 0.03 1.46 -0.86
C 1.50 1.21 -0.72
C 1.85 -0.04 -1.45
C 1.21 -0.12 -0.06
H -2.63 -1.09 1.73
H -0.88 -1.29 1.86
H -1.62 0.29 2.14
H -1.61 -1.20 -0.54
H -2.30 0.40 -0.28
H 2.19 1.98 -0.43
H 2.90 -0.30 -1.48
H 1.26 -0.32 -2.32
H 1.69 -0.59 0.78

Saddle point (Å), 30 kcal/mol above the start
C -1.56 -0.42 1.75
C -1.63 -0.17 0.24
C -0.32 0.27 -0.31
N -0.12 1.40 -0.90
C 1.31 1.40 -1.13
C 1.79 -0.01 -1.39
C 0.93 -0.53 -0.28
H -2.53 -0.74 2.13
H -0.84 -1.21 1.98
H -1.26 0.48 2.28
H -1.94 -1.08 -0.27
H -2.36 0.61 0.01
H 1.88 2.05 -0.48
H 2.85 -0.15 -1.24
H 1.49 -0.37 -2.38
H 1.29 -1.08 0.58

Product (Å), -44 kcal/mol from the start
C -1.56 0.08 1.87
C -1.56 -0.35 0.41
C -0.25 -0.06 -0.25
N 0.14 1.31 -0.39
C 1.29 1.30 -0.96
C 1.81 -0.07 -1.26
C 0.68 -0.90 -0.73
H -2.53 -0.10 2.33
H -0.81 -0.47 2.43
H -1.33 1.14 1.95
H -1.77 -1.42 0.32
H -2.34 0.19 -0.13
H 1.81 2.23 -1.19
H 2.76 -0.26 -0.75
H 1.99 -0.20 -2.33
H 0.64 -1.97 -0.75

Bond lengths, start to saddle to product (Å; atoms in order): C5–C7 1.51, 2.15, 2.30


[O-]/C=C\c1cccs1 → [S-]/C=C\C=C1/C=CO1

Start (Å)
C -1.17 -1.18 0.24
C -1.53 -1.21 1.58
O -1.10 -0.50 2.53
C -0.20 -0.29 -0.30
C 0.56 0.69 0.31
C 1.43 1.38 -0.59
C 1.34 0.94 -1.88
S 0.18 -0.33 -2.01
H -1.66 -1.89 -0.43
H -2.31 -1.97 1.82
H 0.47 0.88 1.37
H 2.09 2.17 -0.28
H 1.88 1.29 -2.75

Saddle point (Å), 65 kcal/mol above the start
C -1.29 -1.32 0.18
C -1.65 -1.36 1.49
O -0.94 -0.44 2.11
C -0.32 -0.25 0.32
C 0.57 0.74 0.44
C 1.38 1.33 -0.59
C 1.29 0.89 -1.87
S 0.21 -0.37 -2.26
H -1.56 -1.85 -0.71
H -2.37 -1.99 2.02
H 0.67 1.11 1.45
H 2.06 2.13 -0.31
H 1.91 1.34 -2.65

Product (Å), 49 kcal/mol from the start
C -1.23 -1.24 0.26
C -1.67 -1.37 1.53
O -0.88 -0.37 2.11
C -0.36 -0.18 0.76
C 0.57 0.76 0.52
C 1.27 1.19 -0.67
C 1.17 0.74 -1.96
S 0.20 -0.48 -2.65
H -1.38 -1.66 -0.71
H -2.36 -1.95 2.13
H 0.84 1.29 1.43
H 1.97 1.99 -0.49
H 1.83 1.26 -2.65

Bond lengths, start to saddle to product (Å; atoms in order): C4–S8 1.75, 2.64, 3.46; O3–C4 2.98, 1.90, 1.46


CC1(C)CC(N)SC1=O → CC1(C)CC([S-])[NH2+]C1=O ([1,3] shift of a group)

Start (Å)
C -1.49 0.11 -0.77
C -0.08 0.58 -0.40
C 0.44 1.54 -1.47
C 0.88 -0.58 -0.16
C 0.73 -1.11 1.26
N -0.36 -2.08 1.36
S 0.37 0.33 2.30
C -0.20 1.33 0.93
O -0.62 2.44 1.07
H -2.16 0.97 -0.85
H -1.46 -0.39 -1.75
H -1.88 -0.59 -0.04
H 0.53 1.02 -2.42
H 1.42 1.93 -1.19
H -0.24 2.38 -1.59
H 0.72 -1.38 -0.88
H 1.91 -0.22 -0.29
H 1.69 -1.51 1.62
H -0.55 -2.30 2.33
H -0.08 -2.94 0.91

Saddle point (Å), 33 kcal/mol above the start
C -1.23 -0.13 -1.37
C -0.09 0.32 -0.45
C 0.48 1.65 -0.95
C 0.97 -0.78 -0.27
C 1.00 -1.02 1.24
N -0.46 -1.02 1.57
S 1.45 0.49 2.08
C -0.69 0.48 0.94
O -1.60 1.14 1.32
H -2.00 0.64 -1.41
H -0.85 -0.30 -2.37
H -1.69 -1.06 -1.02
H 0.84 1.53 -1.97
H 1.29 1.97 -0.31
H -0.30 2.41 -0.94
H 0.68 -1.69 -0.81
H 1.96 -0.48 -0.61
H 1.49 -1.93 1.56
H -0.61 -0.94 2.57
H -1.04 -1.74 1.14

Product (Å), 32 kcal/mol from the start
C -1.18 -0.16 -1.51
C -0.13 0.29 -0.48
C 0.41 1.67 -0.86
C 0.95 -0.78 -0.27
C 1.04 -0.99 1.25
N -0.43 -0.90 1.64
S 1.76 0.37 2.12
C -0.85 0.35 0.85
O -1.74 1.04 1.24
H -1.97 0.59 -1.60
H -0.70 -0.29 -2.47
H -1.64 -1.11 -1.23
H 0.82 1.62 -1.87
H 1.18 1.97 -0.16
H -0.40 2.40 -0.84
H 0.66 -1.71 -0.77
H 1.92 -0.47 -0.64
H 1.40 -1.98 1.53
H -0.49 -0.69 2.64
H -1.02 -1.70 1.39

Changing bonds at start, saddle and product (Å; atoms numbered as listed): S7–C8 1.79, 2.42, 2.91; N6–C8 3.44, 1.64, 1.54